Isomers, calculated energies in eV (gas phase, no zero-point energy; best shapes found; from a machine-learned potential, ±0.03 eV)

O=C1C2=CCSC1CC2 < C1=C[C@]23CC[C@H](S1)[C@H]2O3 < OC1=C2CCC1=CCS2
0.00, 1.07, 1.81

---

C/C=C(\N=C(C)C)C(=O)F < C/C=C(/N=C(C)C)C(=O)F < CC1C(C(=O)F)=NC1(C)C < C=CC(C)(C)N=C=C(O)F
0.00, 0.19, 0.44, 2.34